Calculated reactions, lowest barriers found (gas phase, no zero-point energy; reactants and products apart; closed-shell steps only; from a machine-learned potential)

Start: C=C(C)SC(=C=O)OC
→ COC1=C([O-])CC(C)=[S+]1: energy change -4 ± 3 kJ/mol, Ea = 98 ± 3 kJ/mol
→ COC#COCC(C)=S: energy change 176 ± 3 kJ/mol, Ea = 222 ± 3 kJ/mol
→ C=C=C.COC(=S)C=O: energy change 74 ± 3 kJ/mol, Ea = 247 ± 3 kJ/mol

* * *

Start: CO/C(COc1ccccc1)=N\CCl
→ C.O=C(COc1ccccc1)/N=C/Cl: energy change -6 ± 4 kJ/mol, Ea = 290 ± 4 kJ/mol

* * *

Start: CC(/C=N/N)(NO)C(=N)N
→ CC(/C=N/N)([NH2+][O-])C(=N)N: energy change 54 ± 3 kJ/mol, Ea = 224 ± 3 kJ/mol
→ CC(C#N)(NO)C(=N)N.N: energy change -65 ± 3 kJ/mol, Ea = 254 ± 3 kJ/mol
→ CC(O)(N/C=N/N)C(=N)N: energy change -178 ± 3 kJ/mol, Ea = 272 ± 3 kJ/mol
→ CC(/C=N/N)=N/O.N.[C-]#[NH+]: energy change 153 ± 3 kJ/mol, Ea = 314 ± 3 kJ/mol
→ CC(/C=N/N)NO.N#CN: energy change 89 ± 3 kJ/mol, Ea = 427 ± 3 kJ/mol

* * *

Start: CC(C)OC(F)(F)C1CBS1
→ CC(C)SC1CBOC1(F)F: energy change -109 ± 3 kJ/mol, Ea = 217 ± 4 kJ/mol
→ CC1SBC(C)(C)OC1(F)F: energy change -59 ± 3 kJ/mol, Ea = 237 ± 3 kJ/mol
→ CC(C)O/C(F)=C1/CBS1.F: energy change 121 ± 3 kJ/mol, Ea = 253 ± 3 kJ/mol
→ C=CC.OC(F)(F)C1CBS1: energy change 81 ± 3 kJ/mol, Ea = 258 ± 3 kJ/mol

* * *

Start: C=C1CN1C#N.NC1=CC(F)N1
→ N#CN1C[C@@H]1C[C@@H]1C(N)=N[C@@H]1F: energy change -228 ± 4 kJ/mol, Ea = 102 ± 4 kJ/mol
→ N#CN1C[C@@H]1C[C@H]1C(=N)N[C@H]1F: energy change -224 ± 4 kJ/mol, Ea = 121 ± 4 kJ/mol

* * *

Start: COC1(O)PN1C=S
→ COC(=O)P/N=C\S: energy change -113 ± 2 kJ/mol, Ea = 51 ± 2 kJ/mol
→ COC(=O)N(P)C=S: energy change -154 ± 2 kJ/mol, Ea = 90 ± 2 kJ/mol
→ COC(O)(P)N=C=S: energy change -55 ± 2 kJ/mol, Ea = 176 ± 9 kJ/mol
→ CO.O=C1PN1C=S: energy change 53 ± 2 kJ/mol, Ea = 186 ± 2 kJ/mol

* * *

Start: CC=C=C(C)C#CC(C)P
→ C/C=C/C(C)=C=C1PC1C: energy change -51 ± 3 kJ/mol, Ea = 171 ± 3 kJ/mol
→ CC=C=C(C)/C=C1/PC1C: energy change -39 ± 3 kJ/mol, Ea = 256 ± 9 kJ/mol

* * *

Start: CO/C(CC#N)=N/CNC(C)=O
→ CO/C(CC#N)=N/C/N=C(\C)O: energy change 59 ± 4 kJ/mol, Ea = 207 ± 4 kJ/mol
→ C.CO/C(CC#N)=N/CN=C=O: energy change 83 ± 4 kJ/mol, Ea = 366 ± 4 kJ/mol